Easiest reactions found, calculated (gas phase, no zero-point energy; products apart; machine-learned potential)

**CCO/C(=N/N)C(=O)C(Cl)Cl**
  CCO/C(N=N)=C(/O)C(Cl)Cl   barrier 0.76 ± 0.03 eV   ΔE +0.60 ± 0.03 eV
  CCOC1=NNC1(O)C(Cl)Cl   barrier 2.23 ± 0.03 eV   ΔE +0.61 ± 0.03 eV
  C=C.NNC(=O)C(=O)C(Cl)Cl   barrier 2.25 ± 0.03 eV   ΔE +0.35 ± 0.03 eV
  CCOC#N.NC(=O)C(Cl)Cl   barrier 2.52 ± 0.03 eV   ΔE -0.66 ± 0.03 eV
  CCO/C(=N/N)C(O)=C(Cl)Cl   barrier 3.07 ± 0.03 eV   ΔE +0.40 ± 0.03 eV
  C=C.N/N=C(/O)C(=O)C(Cl)Cl   barrier 3.09 ± 0.03 eV   ΔE +0.81 ± 0.03 eV
  CCOC(=C=O)N=N.ClCCl   barrier 3.37 ± 0.03 eV   ΔE +1.85 ± 0.03 eV
  CC=O.N[NH+]=C=C([O-])C(Cl)Cl   barrier 3.79 ± 0.03 eV   ΔE +2.05 ± 0.03 eV


**CC(=O)C1(C)CONS1**
  C/C([O-])=C(/C)[S+]=N.C=O   barrier 1.34 ± 0.03 eV   ΔE +0.31 ± 0.03 eV
  C/C(O)=C(\C)CON=S   barrier 1.40 ± 0.03 eV   ΔE +0.98 ± 0.03 eV
  C=C([O-])C(C)(CO)[S+]=N   barrier 2.28 ± 0.09 eV   ΔE +1.30 ± 0.09 eV
  C=C(O)C1(C)CONS1   barrier 3.05 ± 0.03 eV   ΔE +0.51 ± 0.03 eV


**CCC[SiH2]C(C)=N**
  C[C]N[SiH2]CCC   barrier 1.33 ± 0.02 eV   ΔE +0.95 ± 0.02 eV
  CCC/[SiH]=C(/C)N   barrier 2.42 ± 0.02 eV   ΔE +0.95 ± 0.02 eV
  CCC[Si@H]1N[C@@H]1C   barrier 2.77 ± 0.02 eV   ΔE +0.19 ± 0.02 eV
  CCC[C-](C)[NH+]=[SiH2]   barrier 3.51 ± 0.02 eV   ΔE +0.81 ± 0.02 eV
  CC1(N)CCC[SiH2]1   barrier 3.91 ± 0.02 eV   ΔE -0.38 ± 0.02 eV
  C.CCC[SiH2]C#N   barrier 4.12 ± 0.02 eV   ΔE -0.32 ± 0.02 eV